[1,2] shift of a group, calculated barrier and reaction energy (gas phase, no zero-point energy; closed-shell steps only)

barrier, reaction energy in kcal/mol
CBC(C)(COC)OC | COC[BH-](C)/C(C)=[O+]/C | 20.1 ± 0.6 | 18.9 ± 0.6
O=[N+]([O-])COS(=O)(=O)[O-] | O=NOCOS(=O)(=O)[O-] | 41.0 ± 0.6 | 1.8 ± 0.6
COC[NH+]=C=NC[N+](=O)[O-] | COC[NH+]=C=NCON=O | 69.1 ± 0.7 | -4.4 ± 0.7
CO[N+](=O)[O-] | COON=O | 58.6 ± 2.0 | 31.9 ± 0.3
CCPC(C)(Cl)CC | CCC(C)=[PH](Cl)CC | 41.9 ± 0.6 | 11.4 ± 0.6
OOB1C=NSN1O | OO[B-]1(O)C=N[S+]=N1 | 16.6 ± 0.6 | -18.8 ± 0.6
CN1NCN2CC2S1 | C/N=S1\NCN2CC21 | 53.0 ± 2.1 | 3.8 ± 0.6
COCO[N+](=O)[O-] | COCOON=O | 56.1 ± 2.1 | 29.0 ± 0.5
N#CC(Br)C[N+](=O)[O-] | N#CC(Br)CON=O | 66.0 ± 0.6 | -0.5 ± 0.6
C[C@@H]1OONC[C@@H]1S | CC1O[NH+]([O-])CC1S | 18.5 ± 2.1 | -10.9 ± 0.6